Easiest computed reactions found for Cc1ccc(C#N)cc1, by partner (electronic energies, gas phase; relative to separate molecules; closed-shell steps only; ±0.8 kcal/mol)

- hydrogen bromide → Cc1ccc(C(=N)Br)cc1 (barrier 29.1 kcal/mol, reaction energy -5.4 kcal/mol)
- 1-methoxybutadiene → COC1C=CCN=C1c1ccc(C)cc1 (barrier 33.7 kcal/mol, reaction energy -15.4 kcal/mol)
- dimethylborane → CB(C)N=C=C1C=CC(C)=CC1 (barrier 41.5 kcal/mol, reaction energy -2.3 kcal/mol)
- vinyl alcohol → CC1=CC=C(C#N)C(CC=O)C1 (barrier 42.9 kcal/mol, reaction energy -1.1 kcal/mol)
- hydrogen cyanide → CC1=C[C@@H]2C=N[C@H]1C=C2C#N (barrier 44.3 kcal/mol, reaction energy 21.6 kcal/mol)
- methanol → COC(=N)c1ccc(C)cc1 (barrier 51.0 kcal/mol, reaction energy -12.7 kcal/mol)
- ethanol → CCOC(=N)c1ccc(C)cc1 (barrier 53.9 kcal/mol, reaction energy -12.6 kcal/mol)
- water → Cc1ccc(C(=N)O)cc1 (barrier 55.5 kcal/mol, reaction energy -8.9 kcal/mol)